Loss of ammonia, calculated (gas phase, no zero-point energy; products apart; closed-shell steps only)

(barrier, reaction energy; kJ/mol)
NCCC1CC1>>C=CC1CC1.N  308 ± 2  +56 ± 2
CC(=O)CCN>>C=CC(C)=O.N  256 ± 2  +64 ± 2
NCCCc1ccccc1>>C=CCc1ccccc1.N  294 ± 3  +63 ± 3
CC(N)CCC(=O)O>>C/C=C/CC(=O)O.N  319 ± 2  +70 ± 2
NCCc1ccco1>>C=Cc1ccco1.N  276 ± 2  +52 ± 2
NCCN>>C1CN1.N  380 ± 8  +114 ± 1
C=CCC(N)Cc1ccc(Cl)cc1>>C=CC/C=C/c1ccc(Cl)cc1.N  281 ± 4  +58 ± 4
NC(=O)CC(N)C1CC1>>N.O=C1CC(C2CC2)N1  299 ± 3  +99 ± 3
N#Cc1ccc(CC(N)N)cc1>>N.N#Cc1ccc(CC=N)cc1  240 ± 4  +61 ± 4
NCCC(F)F>>C=CC(F)F.N  263 ± 2  +74 ± 2